Computed reactions and their energies (gas phase, electronic energies; relative to separate molecules; from a machine-learned potential, ±3 kJ/mol)

CC(CBr)[SH:3].CC1[CH:1]=[C:2]1C=O → C[C@H]1[C@H:1]([S:3][C@@H](C)CBr)[C@H:2]1C=O (addition): broken S3-H4; formed C1-S3, C2-H4; ΔE -207 kJ/mol

CC(S)[CH2:3]Br.CC1[CH:1]=[C:2]1C=O → C[C@H]1[CH2:1][C@:2]1(C=O)[C@@H:3](Br)[C@H](C)S (addition): broken C3-H4; formed C1-H4, C2-C3; ΔE -217 kJ/mol